Computed reactions, easiest found (gas phase, no zero-point energy; reactants and products apart; closed-shell steps only; ±3 kJ/mol)

# COc1ccc(/C=C/CCl)cc1.NN

| product | barrier (kJ/mol) | reaction energy (kJ/mol) |
|---|---|---|
| COC1=CC(NN)/C(=C\CCCl)C=C1 | 186 | 35 |
| COc1ccc(C(CCCl)NN)cc1 | 211 | -81 |
| COc1ccc(CC(CCl)NN)cc1 | 220 | -83 |

# C=C(C)C12CNCN1C2=C

| product | barrier (kJ/mol) | reaction energy (kJ/mol) |
|---|---|---|
| C=CC1(C(=C)C)CNC=N1 | 277 | -112 |
| C=NCN1C(=C)C1=C(C)C | 283 | 97 |
| C#CC1(C(=C)C)CNCN1 | 363 | 8 |

# CBC.O/C=C/CCl

| product | barrier (kJ/mol) | reaction energy (kJ/mol) |
|---|---|---|
| CB(C)C(CO)CCl | 18 | -122 |
| CB(C)O/C=C/CCl.[H][H] | 70 | -120 |
| CB(C)/C(O)=C\CCl.[H][H] | 116 | 3 |

# C=C=C(C)/N=N\C(C)=C(\C)O

| product | barrier (kJ/mol) | reaction energy (kJ/mol) |
|---|---|---|
| C=C1C(C)=NN=C(C)C1(C)O | 76 | -178 |
| C=C=C(C)N/N=C(/C)C(C)=O | 128 | -88 |
| C=C(C)/C(C)=N\N=C=C(C)O | 250 | -27 |
| C=C=C=N/N=C(/C)C(C)(C)O | 299 | 7 |